Computed reactant, transition state and product (gas phase, electronic energies; machine-learned potential, ±0.6 kcal/mol)

CCCC1(C)ON1BS → CCCC(C)=O.N=BS

Start (Å)
C 1.18 -0.16 1.95
C -0.34 -0.10 2.04
C -0.97 0.73 0.92
C -0.66 0.22 -0.46
C -1.06 -1.20 -0.78
O -0.90 1.15 -1.51
N 0.47 0.76 -1.10
B 1.42 0.32 -2.04
S 1.38 0.79 -3.77
H 1.51 -0.63 1.03
H 1.59 -0.73 2.78
H 1.61 0.84 1.98
H -0.64 0.33 2.99
H -0.75 -1.11 2.02
H -2.06 0.73 1.03
H -0.63 1.76 0.97
H -2.10 -1.36 -0.51
H -0.92 -1.38 -1.84
H -0.44 -1.90 -0.21
H 2.33 -0.32 -1.63
H 0.19 1.39 -3.72

Saddle point (Å), 37.4 kcal/mol above the start
C 0.99 -0.36 2.07
C -0.51 -0.12 2.02
C -0.95 0.81 0.89
C -0.82 0.30 -0.53
C -1.04 -1.16 -0.80
O -0.86 1.13 -1.47
N 1.07 0.61 -0.99
B 1.65 0.56 -2.19
S 1.41 0.75 -3.95
H 1.35 -0.89 1.19
H 1.25 -0.95 2.95
H 1.53 0.58 2.12
H -0.83 0.34 2.95
H -1.04 -1.07 1.95
H -2.03 1.01 0.99
H -0.44 1.77 0.93
H -2.08 -1.40 -0.54
H -0.87 -1.37 -1.85
H -0.39 -1.78 -0.18
H 2.69 0.29 -1.60
H 0.12 1.07 -3.80

Product (Å), -39.4 kcal/mol from the start
C 0.71 0.67 1.81
C -0.79 0.36 1.83
C -1.52 0.98 0.64
C -1.02 0.46 -0.69
C -1.08 -1.02 -0.91
O -0.57 1.21 -1.53
N 2.71 -1.32 -0.93
B 2.31 -0.83 -1.99
S 1.72 -0.17 -3.53
H 1.19 0.27 0.92
H 1.20 0.25 2.69
H 0.87 1.75 1.81
H -1.23 0.74 2.74
H -0.94 -0.72 1.83
H -2.59 0.75 0.71
H -1.40 2.07 0.64
H -1.97 -1.46 -0.46
H -1.05 -1.24 -1.98
H -0.21 -1.48 -0.44
H 3.14 -1.66 -0.10
H 0.73 0.52 -2.91

Changing bonds at start, saddle and product (Å; atoms numbered as listed): C4-N7 1.41, 1.96, 4.15; O6-N7 1.48, 2.05, 4.19; B8-H20 1.19, 1.23, 2.23; N7-H20 2.22, 1.77, 0.99